Isomers by computed energy, kcal/mol (electronic energies, gas phase; best shapes found)

C[C@@]12CC[C@]1(S)CSC2  0.0
CSCC1(C)CCC1=S  16.9 ± 0.6
CS/C=C(\C)CCC=S  17.2 ± 0.6
C=C(CCC=S)CSC  19.7 ± 0.6
CSCC1(C)CC=C1S  22.3 ± 0.6

CCC1=CCOC1C  0.0
C=CC(CC)CC=O  4.3 ± 0.3
C=COC/C=C/CC  19.8 ± 0.3

C/N=C(\CS)CC(C)(C)O  0.0
CN/C(=C/C(C)(C)O)CS  4.2 ± 0.7
CNC1(CC(C)(C)O)CS1  4.4 ± 0.7
CN[C@@H](CS)[C@H]1OC1(C)C  19.0 ± 0.7

CO/C=N/C=C(\C)C(O)=S  0.0
C=C(/C=N/COC)C(O)=S  15.7 ± 0.7
C=C(/C=N/COC)C(=O)S  17.0 ± 0.7
COC/N=C/C1(C)SC1=O  21.6 ± 0.7
COCN1C=C(C(O)=S)C1  30.8 ± 0.7